Loss of ethane: 5 computed examples (gas phase, electronic energies; products apart; closed-shell steps only; ±0.02 eV)

barrier, reaction energy in eV
CCC(C=O)C(CC)CC | CC.CCC(C=C=O)CC | 3.58 | 0.86
CCC(O)C(N)=S | CC.NC(=S)C=O | 3.81 | 0.65
CC[C@H]1C=N[C@@](C)(F)N1 | CC.CC1(F)N=CC=N1 | 4.42 | 0.92
CCC1(S)OCCC1=S | CC.S=C1CCOC1=S | 3.58 | 0.65
CCC(O)CCCl | CC.O=CCCCl | 3.92 | 0.62